Computed activation energies (gas phase, electronic energies; relative to separate molecules; closed-shell steps only)

{
  "reactant": "C=CC1=C(Cl)C=CC1",
  "reactions_kcal_mol": [
    {
      "product": "C=CC1=CCC=C1Cl",
      "barrier": 32,
      "error": 1,
      "type": "[1,5] hydrogen shift"
    },
    {
      "product": "C=CC1C=CC=C1Cl",
      "barrier": 34,
      "error": 1,
      "type": "[1,5] hydrogen shift"
    },
    {
      "product": "C/C=C1\\C=CC=C1Cl",
      "barrier": 76,
      "error": 1,
      "type": "[1,7] hydrogen shift"
    },
    {
      "product": "Cl[C@]12C3=CC[C@H]1[C@H]2C3",
      "barrier": 122,
      "error": 2
    }
  ]
}

{
  "reactant": "C=NO/C(C)=N\\O",
  "reactions_kcal_mol": [
    {
      "product": "CC1(N=O)CNO1",
      "barrier": 63,
      "error": 1
    }
  ]
}

{
  "reactant": "CC1(C)[OH+][BH2-]CC1=O",
  "reactions_kcal_mol": [
    {
      "product": "CC1(C)OBCC1=O.[H][H]",
      "barrier": 27,
      "error": 1,
      "type": "loss of hydrogen"
    },
    {
      "product": "C=C(C)C(=O)C[BH2-][OH2+]",
      "barrier": 48,
      "error": 1
    },
    {
      "product": "CC1(C)OC1CBO",
      "barrier": 53,
      "error": 1
    },
    {
      "product": "CC(C)[OH+][BH2-]C=C=O",
      "barrier": 85,
      "error": 1
    },
    {
      "product": "C=C(C)[OH+][BH2-]CC=O",
      "barrier": 86,
      "error": 1
    }
  ]
}

{
  "reactant": "CC(O)(C[SiH3])NN=S",
  "reactions_kcal_mol": [
    {
      "product": "CC(O)(C[SiH3])/N=N/S",
      "barrier": 30,
      "error": 1,
      "type": "[1,3] hydrogen shift"
    },
    {
      "product": "CC(=O)C[SiH3].N=NS",
      "barrier": 38,
      "error": 1
    },
    {
      "product": "C/C(C[SiH3])=N/N=S.O",
      "barrier": 54,
      "error": 1,
      "type": "loss of water"
    }
  ]
}

{
  "reactant": "C/N=C1/CCC(=O)C1Cl",
  "reactions_kcal_mol": [
    {
      "product": "C=NC1=CC(=O)CC1.Cl",
      "barrier": 51,
      "error": 1,
      "type": "loss of hydrogen chloride"
    },
    {
      "product": "C=N[C@]12CC[C@@]1(O)[C@H]2Cl",
      "barrier": 61,
      "error": 1
    },
    {
      "product": "CNC1=CCC(=O)C1Cl",
      "barrier": 70,
      "error": 1,
      "type": "[1,3] hydrogen shift"
    },
    {
      "product": "C/N=C1/CC=C(O)C1Cl",
      "barrier": 74,
      "error": 1,
      "type": "[1,3] hydrogen shift"
    },
    {
      "product": "C=N/C(=C/Cl)CCC=O",
      "barrier": 82,
      "error": 1
    }
  ]
}

{
  "reactant": "C[C@@]1(C#CN)CN[C@]1(C)F",
  "reactions_kcal_mol": [
    {
      "product": "CC1=NCC1(C)C#CN.F",
      "barrier": 43,
      "error": 1,
      "type": "loss of hydrogen fluoride"
    },
    {
      "product": "C[C@]12CN(/C1=C/N)[C@]2(C)F",
      "barrier": 103,
      "error": 1
    }
  ]
}

{
  "reactant": "CC/C=C(/C)F.SC1=CC1Br",
  "reactions_kcal_mol": [
    {
      "product": "CCC[C@](C)(F)[C@@H]1C(=S)[C@@H]1Br",
      "barrier": 25,
      "error": 1,
      "type": "addition"
    },
    {
      "product": "CCC[C@](C)(F)[C@@H]1C(=S)[C@H]1Br",
      "barrier": 27,
      "error": 1,
      "type": "addition"
    },
    {
      "product": "CCC[C@](C)(F)[C@H]1C(=S)[C@@H]1Br",
      "barrier": 28,
      "error": 1,
      "type": "addition"
    },
    {
      "product": "CC[C@H]([C@@H]1C(=S)[C@H]1Br)[C@@H](C)F",
      "barrier": 32,
      "error": 1,
      "type": "addition"
    },
    {
      "product": "CCC[C@](C)(F)SC1=C[C@@H]1Br",
      "barrier": 37,
      "error": 1,
      "type": "addition"
    }
  ]
}

{
  "reactant": "CCCC1OC1=O",
  "reactions_kcal_mol": [
    {
      "product": "CCCC=O.[C-]#[O+]",
      "barrier": 29,
      "error": 1,
      "type": "retro-[2+1] cycloaddition"
    },
    {
      "product": "CC/C=C\\C(=O)O",
      "barrier": 42,
      "error": 1
    },
    {
      "product": "CC/C=C/C(=O)O",
      "barrier": 43,
      "error": 1
    }
  ]
}